Lowest calculated barriers found (electronic energies, gas phase; products apart; closed-shell steps only; from a machine-learned potential)

**COCC1(O)CCC1**

| product | barrier (kcal/mol) | reaction energy (kcal/mol) | kind |
|---|---|---|---|
| C=C.C=C(O)COC | 66.0 ± 2.0 | +21.9 ± 0.3 | retro-[2+2] cycloaddition |
| COCC1=CCC1.O | 76.6 ± 0.3 | +21.5 ± 0.3 | loss of water |
| COC=C1CCC1.O | 78.1 ± 0.3 | +18.6 ± 0.3 | loss of water |
| CCCC(=O)COC | 79.7 ± 0.3 | -13.2 ± 0.3 |  |
| COC.O=C1CCC1 | 96.8 ± 0.3 | +14.9 ± 0.3 |  |

**C=C(OCO)/C(C)=C(/C)S**

| product | barrier (kcal/mol) | reaction energy (kcal/mol) | kind |
|---|---|---|---|
| CC(=S)/C(C)=C(\C)OCO | 22.1 ± 0.7 | -1.1 ± 0.7 | [1,5] hydrogen shift |
| C=C(O)/C(C)=C(/C)S.C=O | 49.5 ± 0.7 | +15.6 ± 0.7 | loss of formaldehyde |
| C.C=C(OCO)C(C)=C=S | 98.6 ± 0.7 | +20.1 ± 0.7 | loss of methane |

**C=CCOC(C=C)C(=O)OC**

| product | barrier (kcal/mol) | reaction energy (kcal/mol) | kind |
|---|---|---|---|
| C=CC.C=CC(=O)C(=O)OC | 39.9 ± 0.5 | +1.4 ± 0.4 | loss of propene |
| COC(=O)C1=CCCCCO1 | 43.9 ± 0.4 | -25.4 ± 0.5 |  |
| C=C/C=C(/O)OC.C=CC=O | 60.2 ± 0.5 | +22.1 ± 0.5 |  |
| C=CC1(C(=O)OC)CCCO1 | 89.3 ± 0.6 | -21.6 ± 0.5 |  |

**COC1=C(OCS)ON=CC1**

| product | barrier (kcal/mol) | reaction energy (kcal/mol) | kind |
|---|---|---|---|
| C#N.C=C(OC)C(=O)OCS | 14.1 ± 0.8 | -38.5 ± 0.8 | retro-[4+2] cycloaddition |
| COC1(CS)CC=NOC1=O | 43.2 ± 2.1 | -30.1 ± 0.8 | [1,3] shift of a group |
| C=S.COC1=C(O)ON=CC1 | 47.8 ± 0.8 | +16.6 ± 0.8 |  |

**C=CC([SiH3])OC/C=C/C(F)(F)F**

| product | barrier (kcal/mol) | reaction energy (kcal/mol) | kind |
|---|---|---|---|
| C/C=C\[SiH3].O=C/C=C/C(F)(F)F | 41.6 ± 0.8 | +0.2 ± 0.8 |  |
| FC(F)(F)C1CC=C([SiH3])OCC1 | 43.4 ± 0.8 | -27.8 ± 0.8 |  |
| C=CC(=O)[SiH3].C=CCC(F)(F)F | 43.4 ± 0.8 | +1.4 ± 0.8 |  |
| FC(F)(F)[C@@H]1C=CO[C@H]([SiH3])CC1 | 47.0 ± 0.8 | -23.1 ± 0.8 |  |
| C=CC[SiH2]OC/C=C/C(F)(F)F | 54.4 ± 0.9 | -41.6 ± 0.8 |  |
| C=C=C[SiH3].OC/C=C/C(F)(F)F | 79.2 ± 0.8 | +19.8 ± 0.8 |  |

**[S+]#C/C(Cl)=[B-]1\CN1**

| product | barrier (kcal/mol) | reaction energy (kcal/mol) | kind |
|---|---|---|---|
| C=[NH+][B-]1=C(Cl)C1=S | 36.9 ± 2.1 | +20.6 ± 2.1 |  |
| ClC1=[B-]2NC[S+]=C21 | 49.1 ± 0.5 | +4.1 ± 0.5 |  |